Easiest reactions found, calculated (gas phase, electronic energies; reactants and products apart; closed-shell steps only; machine-learned potential)

Start: C=NSC(=O)C(=C)C

| product | reaction energy (kJ/mol) | barrier (kJ/mol) | kind |
|---|---|---|---|
| CC1=C([O-])[S+]=NCC1 | 94 ± 9 | 153 ± 2 | ring closure (ring of 6) |
| C#N.C=C(C)C(O)=S | -21 ± 2 | 329 ± 2 | loss of hydrogen cyanide |

---

Start: CC1=NCOC1CC=O

| product | reaction energy (kJ/mol) | barrier (kJ/mol) | kind |
|---|---|---|---|
| C=C1[C@@H]2C[C@H](O)N1CO2 | 78 ± 3 | 232 ± 3 |  |
| CC(/C=C/C=O)=N/CO | 55 ± 3 | 234 ± 3 |  |
| C=NC(C)C(=O)CC=O | 35 ± 3 | 263 ± 3 |  |
| CC=O.Cc1cocn1 | 15 ± 3 | 266 ± 3 | loss of acetaldehyde |
| C=C1C2CCON1CO2 | 222 ± 3 | 321 ± 3 |  |
| C=C=O.CC1=COCN1 | 141 ± 3 | 323 ± 3 | loss of ketene |
| C=C1NCOC1CC=O | 47 ± 3 | 325 ± 3 | [1,3] hydrogen shift |
| C=N/C(C)=C(\O)CC=O | 70 ± 3 | 355 ± 3 |  |
| C=NC(=C)C(O)CC=O | 72 ± 3 | 467 ± 3 |  |

---

Start: O/C(=C/Br)CC#CCl

| product | reaction energy (kJ/mol) | barrier (kJ/mol) | kind |
|---|---|---|---|
| C=C=CCl.O=C=CBr | 75 ± 2 | 211 ± 3 |  |
| O=C(CBr)CC#CCl | -47 ± 2 | 237 ± 2 | [1,3] hydrogen shift |

---

Start: C/N=C(\F)CO.C=C1O[C@@H]2S[C@H]12

| product | reaction energy (kJ/mol) | barrier (kJ/mol) | kind |
|---|---|---|---|
| C=N[C@](F)(CO)C[C@@H]1O[C@@H]2S[C@H]12 | -85 ± 4 | 142 ± 4 | addition |
| C=N[C@](F)(CO)[C@@]1(C)O[C@@H]2S[C@@H]21 | -86 ± 4 | 160 ± 4 | addition |
| C/N=C(\F)CO[C@@]1(C)O[C@@H]2S[C@@H]21 | -88 ± 4 | 196 ± 4 | addition |
| C/N=C(\F)CO[C@]1(C)O[C@@H]2S[C@@H]21 | -90 ± 4 | 212 ± 4 | addition |